Calculated start, saddle point and product (gas phase, no zero-point energy; machine-learned potential, ±0.8 kcal/mol)

[O-]C(O)/C=C\c1ccncc1 → O=CC(O)C=C1C=C[N-]C=C1 ([1,2] shift of a group)

Reactant (Å):
C 1.18 -0.89 -0.06
C 0.44 -2.02 -0.07
C -1.06 -2.18 -0.29
O -1.35 -3.31 -0.86
C 0.69 0.48 -0.05
C -0.56 0.85 0.46
C -0.93 2.19 0.44
N -0.16 3.19 -0.02
C 1.04 2.83 -0.49
C 1.50 1.52 -0.52
H 2.26 -0.99 -0.04
H 0.94 -2.98 -0.03
H -1.44 -1.27 -0.81
H -1.23 0.11 0.88
H -1.89 2.49 0.83
H 1.66 3.63 -0.86
H 2.48 1.31 -0.91
O -1.68 -2.07 1.08
H -2.11 -2.93 1.10

Transition state (Å), 15.3 kcal/mol above it:
C 1.04 -0.89 -0.08
C 0.25 -2.02 -0.02
C -1.09 -2.17 -0.60
O -1.51 -3.23 -1.06
C 0.59 0.47 -0.11
C -0.68 0.90 0.35
C -1.02 2.24 0.29
N -0.22 3.22 -0.15
C 1.00 2.82 -0.55
C 1.44 1.51 -0.54
H 2.11 -1.03 0.01
H 0.77 -2.97 0.03
H -1.70 -1.26 -0.67
H -1.35 0.18 0.79
H -1.99 2.55 0.65
H 1.66 3.61 -0.90
H 2.44 1.28 -0.89
O -0.85 -2.15 1.61
H -1.09 -3.08 1.62

Product (Å), at 4.0 kcal/mol:
C 0.95 -0.91 -0.06
C 0.13 -2.09 0.28
C -0.94 -2.20 -0.78
O -1.15 -3.21 -1.44
C 0.51 0.42 -0.04
C -0.75 0.88 0.44
C -1.07 2.22 0.39
N -0.29 3.22 -0.06
C 0.92 2.79 -0.50
C 1.35 1.49 -0.51
H 1.97 -1.10 -0.37
H 0.74 -2.99 0.21
H -1.49 -1.27 -0.98
H -1.45 0.19 0.88
H -2.05 2.53 0.77
H 1.58 3.57 -0.86
H 2.34 1.26 -0.89
O -0.48 -2.02 1.60
H -1.03 -2.80 1.68

Changing bonds at start, saddle and product (Å; atoms numbered as listed): C3–O18 1.51, 2.22, 2.43; C2–O18 2.41, 1.96, 1.46